Reactions found by calculation (gas phase, electronic energies; relative to separate molecules; products apart, ions in contact; closed-shell steps only)

CP(C=N)[S:1][C:2](C)(C)[OH:3] → CP(C=N)[SH:1].C[C:2](C)=[O:3] (loss of acetone): broken S1–C2, O3–H4; formed S1–H4; ΔE = 11.1 ± 0.6 kcal/mol   barrier 45.4 ± 0.6 kcal/mol

C[P:1](C=N)[S:2][C:3](C)(C)[OH:4] → C[C:3](C)=[S:2].C[P:1](C=N)[OH:4] (fragmentation): broken P1–S2, C3–O4; formed P1–O4; ΔE = 16.7 ± 0.6 kcal/mol   barrier 60.9 ± 0.7 kcal/mol

CP(C=N)S[C:1](C)([CH3:2])[OH:3] → CP(C=N)S[C:1](C)=[CH2:2].[OH2:3] (loss of water): broken C1–O3, C2–H4; formed O3–H4; ΔE = 17.7 ± 0.6 kcal/mol   barrier 72.7 ± 0.7 kcal/mol

CP(C=N)S[C:1](C)([CH3:2])[OH:3] → CP(C=N)S[C:1](C)=[O:3].[CH4:2] (loss of methane): broken C1–C2, O3–H4; formed C2–H4; ΔE = 5.6 ± 0.6 kcal/mol   barrier 86.9 ± 0.6 kcal/mol

CCC1=[N:1]OC[N:2]1[CH2:3][CH3:4] → CCC1=[N:2]CO[NH:1]1.[CH2:3]=[CH2:4] (loss of ethylene): broken N2–C3, C4–H5; formed N1–H5; ΔE = 27.6 ± 0.6 kcal/mol   barrier 58.7 ± 0.6 kcal/mol

CCN1[C:1](CC)=NO[CH2:2]1 → CC[N+]1=[CH:2]O[N-][CH:1]1CC (hydrogen shift): broken C2–H3; formed C1–H3; ΔE = 40.2 ± 0.6 kcal/mol   barrier 72.4 ± 0.7 kcal/mol

CCC1=[N:1]O[CH2:2]N1CC → CCC1=[N+](CC)[CH-:2]O[NH:1]1 (hydrogen shift): broken C2–H3; formed N1–H3; ΔE = 55.0 ± 0.6 kcal/mol   barrier 73.4 ± 0.7 kcal/mol

CC[N:2]1CON=C1[CH2:1]C → CC[NH+:2]1CO[N-]/C1=[CH:1]\C ([1,3] hydrogen shift): broken C1–H3; formed N2–H3; ΔE = 53.3 ± 0.6 kcal/mol   barrier 82.1 ± 0.6 kcal/mol

CCC1=N[O:1][CH2:2][N:3]1[CH2:4]C → CC/C(N=[O:1])=[N:3]/[CH2:2][CH2:4]C (rearrangement): broken O1–C2, N3–C4; formed C2–C4; ΔE = 23.7 ± 2.1 kcal/mol   barrier 95.1 ± 0.6 kcal/mol

CCN1C([CH2:1]C)=N[O:2][CH2:3]1 → CCN(/C(N=[O:2])=[CH:1]/C)[CH3:3] (rearrangement): broken C1–H4, O2–C3; formed C3–H4; ΔE = 32.4 ± 0.6 kcal/mol   barrier 99.0 ± 2.1 kcal/mol

CC(C)CSC(=[NH:1])[NH:2]O → CC(C)CS/C([NH2:1])=[N:2]\O ([1,3] hydrogen shift): broken N2–H3; formed N1–H3; ΔE = -3.2 ± 0.6 kcal/mol   barrier 45.6 ± 0.6 kcal/mol

C[CH:1](C)[CH2:2][S:3]C(NO)=[NH:4] → C[C:1](C)=[CH2:2].ONC(=[S:3])[NH2:4] (fragmentation): broken C1–H5, C2–S3; formed N4–H5; ΔE = 8.3 ± 0.6 kcal/mol   barrier 50.2 ± 0.6 kcal/mol

CC(C)C[S:1]C(=N)[NH:2]O → CC(C)C[SH+:1]C(=N)[N-:2]O ([1,3] hydrogen shift): broken N2–H3; formed S1–H3; ΔE = 45.8 ± 0.6 kcal/mol   barrier 52.9 ± 0.6 kcal/mol

CC(C)C[S:1][C:2](NO)=[NH:3] → CC(C)C[SH:1].ON[C:2]#[N:3] (fragmentation): broken S1–C2, N3–H4; formed S1–H4; ΔE = 24.6 ± 0.6 kcal/mol   barrier 69.1 ± 0.6 kcal/mol

CC(=S)[C:1]1([SH:2])C[S:3]1 → CC(=S)[C:1](C[SH:3])=[S:2] (rearrangement): broken C1–S3, S2–H4; formed S3–H4; ΔE = -1.5 ± 0.5 kcal/mol   barrier 33.1 ± 0.5 kcal/mol

CC(=[S:1])[C:2]1(S)S[CH2:3]1 → CC1=[C:2](S)S[CH2:3][S:1]1 ([1,3] shift of a group): broken C2–C3; formed S1–C3; ΔE = -16.0 ± 0.5 kcal/mol   barrier 45.2 ± 2.1 kcal/mol

C[C:1](=S)[C:2]1(S)C[S:3]1 → C[C:1](=S)[S:3]C[C:2]S (rearrangement): broken C1–C2, C2–S3; formed C1–S3; ΔE = 39.9 ± 0.5 kcal/mol   barrier 58.3 ± 0.5 kcal/mol

CC(=S)[C:1]1([SH:2])S[CH2:3]1 → CC(=S)[C:1](S[CH3:3])=[S:2] (rearrangement): broken C1–C3, S2–H4; formed C3–H4; ΔE = -8.2 ± 0.5 kcal/mol   barrier 73.9 ± 0.5 kcal/mol

C[C:3]#C[NH:4][F:5].ClC#CC([CH3:1])=[S:2] → C[C:3](=C=[NH:4])[S:2]C(C#CCl)=[CH2:1].[FH:5] (exchange): broken C1–H6, N4–F5; formed S2–C3, H6–F5; ΔE = -69.2 ± 0.8 kcal/mol   barrier 11.5 ± 0.8 kcal/mol

C[C:1](C#CCl)=[S:2].C[C:3]#C[NH:4]F → C[C:1](C#CCl)([SH:2])[C:3](C)=C=[N:4]F (addition): broken N4–H5; formed C1–C3, S2–H5; ΔE = -34.4 ± 0.8 kcal/mol   barrier 13.8 ± 0.8 kcal/mol

CC(=S)[C:1]#[C:2]Cl.C[C:3]#C[NH:4][F:5] → CC(=S)[C:1]1=[C:2](Cl)[C:3]1(C)C#[N:4].[FH:5] (exchange): broken N4–F5, N4–H6; formed C1–C3, C2–C3, F5–H6; ΔE = -90.2 ± 0.8 kcal/mol   barrier 16.5 ± 0.8 kcal/mol

CC(=S)[C:1]#[C:2]Cl.C[C:3]#C[NH:4]F → CC(=S)/[C:1](=[CH:2]\Cl)[C:3](C)=C=[N:4]F (addition): broken N4–H5; formed C1–C3, C2–H5; ΔE = -60.6 ± 0.8 kcal/mol   barrier 23.7 ± 0.8 kcal/mol

CC1(C)CC1([NH2:1])[SH:2] → CC1(C)CC1([NH3+:1])[S-:2] ([1,3] hydrogen shift): broken S2–H3; formed N1–H3; ΔE = 24.8 ± 0.5 kcal/mol   barrier 33.9 ± 0.5 kcal/mol

CC1(C)[CH2:1][C:2]1(N)[SH:3] → CC(C)([CH3:1])[C:2](N)=[S:3] (rearrangement): broken C1–C2, S3–H4; formed C1–H4; ΔE = -25.7 ± 0.5 kcal/mol   barrier 52.1 ± 0.5 kcal/mol

C[C:1]1(C)C[C:2]1(N)[SH:3] → C[CH:1](C)C[C:2](N)=[S:3] (rearrangement): broken C1–C2, S3–H4; formed C1–H4; ΔE = -25.9 ± 0.5 kcal/mol   barrier 52.4 ± 0.5 kcal/mol

C[C:1]1(C)[CH2:2][C:3]1(N)[SH:4] → C[C:1](C)([C:3](N)=[CH2:2])[SH:4] (rearrangement): broken C1–C2, C3–S4; formed C1–S4; ΔE = -10.8 ± 0.5 kcal/mol   barrier 58.5 ± 2.1 kcal/mol

CC1(C)[CH2:1][C:2]1(S)[NH2:3] → CC(C)([CH3:1])[C:2](S)=[NH:3] (rearrangement): broken C1–C2, N3–H4; formed C1–H4; ΔE = -15.2 ± 0.5 kcal/mol   barrier 59.3 ± 0.5 kcal/mol

CCC(N=[S:1])OC[N:2]=O → CCC1N=[S+:1][N:2]([O-])CO1 (ring closure (ring of 6)): formed S1–N2; ΔE = -15.2 ± 2.1 kcal/mol   barrier 3.7 ± 2.2 kcal/mol

CCC(O[CH2:3]N=[O:4])[N:1]=[S:2] → CCC1O[CH:3]=N[O:4][N:1]1[SH:2] (rearrangement): broken C3–H5; formed N1–O4, S2–H5; ΔE = -13.1 ± 2.1 kcal/mol   barrier 28.2 ± 2.1 kcal/mol

CC[CH:1](N=[S:2])[O:3][CH2:4]N=O → CC/[CH:1]=N/[SH:2].O=N[CH:4]=[O:3] (fragmentation): broken C1–O3, C4–H5; formed S2–H5; ΔE = -6.5 ± 2.1 kcal/mol   barrier 29.4 ± 2.1 kcal/mol

O=NCO[CH:3](N=[S:4])[CH2:2][CH3:1] → O=NCO/[CH:3]=N/[SH:4].[CH2:1]=[CH2:2] (loss of ethylene): broken C1–H5, C2–C3; formed S4–H5; ΔE = 6.4 ± 2.1 kcal/mol   barrier 37.3 ± 2.1 kcal/mol

CCC(N=S)O[CH2:1]N=[O:2] → CCC(N=S)O/[CH:1]=N/[OH:2] ([1,3] hydrogen shift): broken C1–H3; formed O2–H3; ΔE = -21.4 ± 2.1 kcal/mol   barrier 60.5 ± 2.1 kcal/mol

N#C/[CH:1]=C(/[O-])O[CH3:2] → N#C[CH2:1]C(=O)O[CH2-:2] ([1,4] hydrogen shift): broken C2–H3; formed C1–H3; ΔE = 46.8 ± 0.5 kcal/mol   barrier 50.0 ± 0.5 kcal/mol

CO/C(=[CH:1]\C#N)[O-:2] → CO/C(=[C-:1]\C#N)[OH:2] ([1,3] hydrogen shift): broken C1–H3; formed O2–H3; ΔE = 46.1 ± 0.5 kcal/mol   barrier 67.3 ± 0.5 kcal/mol

N#C/[CH:1]=C(/[O-])[O:2][CH3:3] → N#C[CH:1](C(=O)[O-:2])[CH3:3] ([1,3] shift of a group): broken O2–C3; formed C1–C3; ΔE = -20.4 ± 0.5 kcal/mol   barrier 67.3 ± 0.5 kcal/mol

[O-]/C(=C/[C:1]#[N:2])O[CH3:3] → [O-]C1=C[C:1](=[NH:2])[CH2:3]O1 (rearrangement): broken C3–H4; formed C1–C3, N2–H4; ΔE = -1.1 ± 0.5 kcal/mol   barrier 81.5 ± 0.5 kcal/mol

[O-]/C(=C/C#[N:1])O[CH3:2] → O=C1C=[C-][NH:1][CH2:2]O1 (rearrangement): broken C2–H3; formed N1–C2, N1–H3; ΔE = 38.4 ± 0.5 kcal/mol   barrier 90.0 ± 0.7 kcal/mol

N#C/C=[C:1](/[O-])[O:3][CH3:2] → N#C/C=[CH:1]/[O-].[CH2:2]=[O:3] (loss of formaldehyde): broken C1–O3, C2–H4; formed C1–H4; ΔE = 17.9 ± 0.5 kcal/mol   barrier 100.1 ± 2.1 kcal/mol